Calculated barriers (gas phase, no zero-point energy; relative to separate molecules; closed-shell steps only; machine-learned potential)

{"reactant": "COC/C(NN)=C(/C)N", "reactions_kcal_mol": [{"product": "C=C(NN)C(C)=N.CO", "barrier": 39.8, "error": 0.7, "type": "loss of methanol"}, {"product": "C=C(N)C(=N)COC.N", "barrier": 41.9, "error": 2.1, "type": "loss of ammonia"}, {"product": "C=C(NN)C(C)N.C=O", "barrier": 49.2, "error": 0.7, "type": "loss of formaldehyde"}, {"product": "COC/C(=N\\N)C(C)N", "barrier": 60.7, "error": 0.6, "type": "[1,3] hydrogen shift"}, {"product": "COCC(NN)C(C)=N", "barrier": 66.6, "error": 0.6, "type": "[1,3] hydrogen shift"}, {"product": "COCC1(C(C)N)NN1", "barrier": 87.8, "error": 0.6}]}
{"reactant": "C=C(C)C(=O)N(C)N", "reactions_kcal_mol": [{"product": "C=[N+](N)C([O-])=C(C)C", "barrier": 53.2, "error": 0.6, "type": "[1,5] hydrogen shift"}, {"product": "CC(C)=C([O-])[N+](C)=N", "barrier": 64.1, "error": 2.1, "type": "[1,5] hydrogen shift"}, {"product": "C=C1CC1(O)N(C)N", "barrier": 70.7, "error": 0.6}, {"product": "CN(N)C(O)=C1CC1", "barrier": 80.6, "error": 0.6}, {"product": "C=C(C)C=O.C=NN", "barrier": 83.2, "error": 0.6}]}
{"reactant": "N#C[C@@]1(O)[C@H]2ON1CN[SiH2]2", "reactions_kcal_mol": [{"product": "C=NOC([SiH2]N)C(=O)C#N", "barrier": 27.3, "error": 0.7}, {"product": "C#N.O=C1C2ON1CN[SiH2]2", "barrier": 57.2, "error": 0.7, "type": "loss of hydrogen cyanide"}, {"product": "N#CC(=O)C1ONCN[SiH2]1", "barrier": 83.2, "error": 0.7}]}
{"reactant": "COC(C)(C)PNCN", "reactions_kcal_mol": [{"product": "C=NPC(C)(C)OC.N", "barrier": 48.9, "error": 0.6, "type": "loss of ammonia"}, {"product": "C=N.COC(C)(C)PN", "barrier": 50.0, "error": 0.6}, {"product": "CC(C)=PNCN.CO", "barrier": 55.4, "error": 0.7, "type": "loss of methanol"}, {"product": "C=C(C)OC.NCNP", "barrier": 58.6, "error": 0.6}, {"product": "COPC(C)(C)NCN", "barrier": 60.4, "error": 0.7}, {"product": "C=C(C)PNCN.CO", "barrier": 66.7, "error": 0.6, "type": "loss of methanol"}, {"product": "CNCNPC(C)(C)O", "barrier": 85.1, "error": 0.7}]}
{"reactant": "COC(=S)CF.C[C@@H](Br)[C@@H](N)F", "reactions_kcal_mol": [{"product": "CO.C[C@@H](Br)[C@H](F)NC(=S)CF", "barrier": 48.2, "error": 0.8}, {"product": "CO[C@H](CF)SN[C@@H](F)[C@@H](C)Br", "barrier": 67.5, "error": 0.8, "type": "addition"}]}
{"reactant": "C/[O+]=C\\P(C)C", "reactions_kcal_mol": [{"product": "CC1[O+](C)P1C", "barrier": 36.0, "error": 0.4}, {"product": "C[OH+]C#P(C)C", "barrier": 88.6, "error": 0.5, "type": "[1,2] hydrogen shift"}]}
{"reactant": "C=CSC(=O)Br", "reactions_kcal_mol": [{"product": "C=CC(=O)SBr", "barrier": 48.2, "error": 0.6}, {"product": "C=COC(=S)Br", "barrier": 61.5, "error": 0.4, "type": "[1,3] shift of a group"}, {"product": "C=CSBr.[C-]#[O+]", "barrier": 63.0, "error": 2.0, "type": "loss of carbon monoxide"}, {"product": "O=C(Br)CC=S", "barrier": 63.3, "error": 0.5, "type": "[1,3] shift of a group"}, {"product": "C#C.OC(=S)Br", "barrier": 68.6, "error": 0.4, "type": "loss of acetylene"}, {"product": "Br[C@@]12OC[C@@H]1S2", "barrier": 74.7, "error": 2.0}]}
{"reactant": "C=CCNCS.O=CC1=[PH]=C1", "reactions_kcal_mol": [{"product": "O=CC1=PC1CCCNCS", "barrier": 21.1, "error": 0.8, "type": "addition"}, {"product": "O=C=C1PC1CCCNCS", "barrier": 32.9, "error": 0.8, "type": "addition"}, {"product": "C=CCNCSC(O)C1=CP1", "barrier": 38.7, "error": 0.8, "type": "addition"}, {"product": "CC(CNCS)P1=CC=1C=O", "barrier": 63.6, "error": 0.8, "type": "addition"}]}
{"reactant": "OC1=C(F)SCC1O", "reactions_kcal_mol": [{"product": "O[C@@H]1C[C@]1(O)C(F)=S", "barrier": 55.4, "error": 2.1, "type": "[1,3] shift of a group"}, {"product": "O.Oc1ccsc1F", "barrier": 58.2, "error": 0.6, "type": "loss of water"}, {"product": "O=C1[C@@H](O)CS[C@@H]1F", "barrier": 64.7, "error": 0.6}, {"product": "OC/C=C(/O)C(F)=S", "barrier": 68.3, "error": 0.6}, {"product": "O[C@@]12O[C@@H]1CS[C@H]2F", "barrier": 68.9, "error": 0.6}, {"product": "O[C@@H]1[C@@H]2CS[C@@]1(F)O2", "barrier": 69.5, "error": 0.7}]}
{"reactant": "C=C(C#CC(C)O)OC", "reactions_kcal_mol": [{"product": "C=C=C=CC(C)O.C=O", "barrier": 57.5, "error": 0.4, "type": "loss of formaldehyde"}, {"product": "COC(C)=C=C1OC1C", "barrier": 60.7, "error": 0.4}, {"product": "C=CC#CC(=C)OC.O", "barrier": 71.1, "error": 0.4, "type": "loss of water"}, {"product": "C#CC#CC(C)O.CO", "barrier": 78.0, "error": 0.4, "type": "loss of methanol"}, {"product": "C=C(/C=C1/OC1C)OC", "barrier": 79.0, "error": 0.4}]}
{"reactant": "CC(=C=O)N1C[C@@H]1[C@@H](C)N", "reactions_kcal_mol": [{"product": "C=C(/N=C(/C)C=O)C(C)N", "barrier": 34.9, "error": 2.1}, {"product": "CC(=O)/C(C)=N/C/C=C\\N", "barrier": 73.3, "error": 2.1}]}
{"reactant": "CB1[C@H](C)NCO[C@@H]1C", "reactions_kcal_mol": [{"product": "C=COCNC(C)BC", "barrier": 33.8, "error": 0.6}, {"product": "C=CNCOC(C)BC", "barrier": 41.4, "error": 0.6}, {"product": "C=N[C@@H](C)B(C)[C@@H](C)O", "barrier": 62.7, "error": 0.7}]}